Calculated reactions (gas phase, electronic energies; products apart; from a machine-learned potential, ±0.02 eV)

CC(CN)/[N:1]=C(\N)[OH:2] → CC(CN)[NH:1]C(N)=[O:2] ([1,3] hydrogen shift): broken O2–H3; formed N1–H3; activation energy 1.52 eV, ΔE = -0.51 eV

NC[CH:2](/N=C(/O)[NH2:3])[CH3:1] → NC/[CH:2]=N/C(O)=[NH:3].[CH4:1] (loss of methane): broken C1–C2, N3–H4; formed C1–H4; activation energy 2.97 eV, ΔE = 1.03 eV

C[CH:1](/N=C(/O)[NH2:3])[CH2:2]N → C/[CH:1]=N/C(O)=[NH:3].N[CH3:2] (loss of methylamine): broken C1–C2, N3–H4; formed C2–H4; activation energy 2.99 eV, ΔE = 1.19 eV

NC[CH:2]([CH3:1])/[N:3]=C(\N)O → NC(O)=[NH:3].NC[CH:2]=[CH2:1] (fragmentation): broken C1–H4, C2–N3; formed N3–H4; activation energy 3.56 eV, ΔE = 1.07 eV